Computed activation energies (electronic energies, gas phase; relative to separate molecules; closed-shell steps only; from a machine-learned potential, ±0.7 kcal/mol)

product, barrier (kcal/mol)

Start: C#CCN(C)C.NC=C=C(O)Cl
C=C(CN(C)C)OC(Cl)=C=CN	50.2


Start: CN(C)C(C)(O)OCCCl
CC(=O)N(C)C.OCCCl	29.8
CC(=O)OCCCl.CNC	33.4
C=C(O)N(C)C.OCCCl	38.1
C=COC(C)(O)N(C)C.Cl	64.9
CC(=O)O.CN(C)CCCl	67.0
C=CCl.CN(C)C(C)(O)O	75.1


Start: C/N=C\c1ccc(F)cc1.N
CNC(N)c1ccc(F)cc1	52.0
C/N=C\C1=CCC(N)(F)C=C1	65.1
C/N=C\C1=CC=C(F)C(N)C1	71.8
C/N=C\N.Fc1ccccc1	80.3
C=NC.Nc1ccc(F)cc1	90.3


Start: OC/N=C/c1ccco1
C=O.N=Cc1ccco1	46.3
O/C=N/C=C1\CC=CO1	72.8
O=C/C=C\C=C=NCO	86.6
OCN=C=C1CC=CO1	102.3


Start: CC[C@H](C)SS[C@@](C)(O)CN
C=C(CN)SSC(C)CC.O	73.6
C.CCC(C)SSC(=O)CN	88.4


Start: C=NC(=S)/C=C\O
C=N/C(S)=C/C=O	8.3
C=[NH+]C(=S)/C=C\[O-]	10.0